Isomers by computed energy, kJ/mol (gas phase, no zero-point energy; best shapes found; machine-learned potential, ±3 kJ/mol)

| isomer | energy |
|---|---|
| CNC1(C(C)(C)C)CCCO1 | 0 |
| CCCO/C(=N\C)C(C)(C)C | 35 |
| C/N=C(\CCCO)C(C)(C)C | 40 |

| isomer | energy |
|---|---|
| CC[C@@H](C)B[C@@](C)(N)CC | 0 |
| CCC(=[NH2+])[BH-](C)C(C)CC | 10 |
| CC[BH-](C(C)=[NH2+])C(C)CC | 18 |

| isomer | energy |
|---|---|
| C/N=C(/C)c1cccs1 | 0 |
| C=N/C(C)=C1\CC=CS1 | 72 |
| [CH2-]/[NH+]=C(/C)c1cccs1 | 114 |

| isomer | energy |
|---|---|
| CC/C(C)=N/C | 0 |
| C/C=C(\C)NC | 15 |
| C=C(C)N(C)C | 41 |